Calculated start, saddle point and product (gas phase, no zero-point energy; machine-learned potential, ±0.4 kcal/mol)

C=CC1=C(C)CC(=O)O1 → C=C1CC(=O)O/C1=C/C ([1,5] hydrogen shift)

17
reactant, positions in Å
C -0.6 2.6 0.3
C 0.5 1.9 0.0
C 0.7 0.5 0.1
C -0.2 -0.6 -0.1
C -1.6 -0.5 -0.6
C 0.6 -1.8 0.1
C 2.0 -1.3 0.4
O 3.0 -1.9 0.7
O 2.0 0.0 0.4
H -1.5 2.0 0.7
H -0.7 3.6 0.2
H 1.4 2.4 -0.3
H -1.8 -1.3 -1.3
H -2.3 -0.8 0.3
H -1.9 0.4 -1.0
H 0.7 -2.5 -0.8
H 0.2 -2.4 0.9

17
transition state, 39.3 kcal/mol above the reactant
C -0.9 2.1 -0.1
C 0.4 1.7 0.2
C 0.7 0.4 0.5
C -0.2 -0.6 0.2
C -1.5 -0.4 -0.3
C 0.7 -1.8 -0.0
C 2.0 -1.4 0.4
O 3.1 -2.0 0.5
O 2.0 -0.0 0.7
H -1.7 2.0 0.6
H -1.0 3.0 -0.7
H 1.3 2.3 -0.1
H -1.9 -1.2 -0.9
H -2.2 -0.0 0.4
H -1.3 0.9 -0.7
H 0.7 -2.2 -1.1
H 0.4 -2.7 0.6

17
product, +1.2 kcal/mol relative to the reactant
C -0.9 2.3 -0.1
C 0.4 1.7 0.2
C 0.6 0.4 0.2
C -0.2 -0.8 -0.1
C -1.6 -0.9 -0.1
C 0.7 -1.9 -0.2
C 2.0 -1.4 0.3
O 3.1 -2.0 0.5
O 1.9 -0.1 0.5
H -1.6 2.4 0.8
H -0.8 3.3 -0.5
H 1.2 2.3 0.5
H -2.0 -1.8 -0.2
H -2.2 -0.0 0.1
H -1.5 1.8 -0.9
H 0.9 -2.2 -1.3
H 0.4 -2.8 0.3

Bond lengths, start to saddle to product (Å; atoms in order): C5-H15 1.09, 1.43, 2.75; C1-H15 2.76, 1.41, 1.09